Ring closure (ring of 5), calculated barrier (gas phase, electronic energies; ±0.6 kcal/mol)

(barrier; kcal/mol)
CC#CCC(=N)[O-] → CC1=[C-]CC(=O)N1: 22.2
C/C=C/OC#CCl → CC1C=[O+][C-]=C1Cl: 43.0
C=C(CN)N=C=C(C)C → C=C1C[NH2+]C(=C(C)C)[N-]1: 16.6
C=C=CC[Si](C)(F)NC → C=C1[CH-]C[Si](C)(F)[NH+]1C: 37.6
NOC(=O)/N=C(/Cl)N=O → O=NC1(Cl)N=C([O-])O[NH2+]1: 15.6
C=C=NC(=C)C1=CCC1 → C1#[N+][C-](C2=CCC2)CC1: 52.8